Calculated start, saddle point and product (electronic energies, gas phase; ±0.5 kcal/mol)

COCC(S)C=[OH+] → COCC(O)C=[SH+] ([1,2] shift of a group)

16
reactant, positions in Å
C 0.92 -0.73 -0.35
C 0.93 -0.79 1.14
O 0.34 -1.69 1.77
S -0.11 -2.07 -1.01
H 1.95 -0.80 -0.71
H 1.44 -0.04 1.75
H -0.10 -2.29 1.09
H 0.90 -2.92 -1.24
C 0.33 0.64 -0.66
O -0.81 0.68 0.17
C -1.56 1.89 0.02
H 0.09 0.73 -1.72
H 1.04 1.43 -0.39
H -1.91 1.99 -1.01
H -0.96 2.75 0.29
H -2.42 1.81 0.68

16
transition state, 20.6 kcal/mol above the reactant
C 0.98 -1.15 -0.37
C 1.26 -0.72 0.92
O 0.55 -1.03 2.01
S -0.46 -2.00 -0.70
H 1.69 -0.94 -1.15
H 2.27 -0.42 1.15
H -0.37 -1.21 1.81
H -0.35 -1.97 -2.04
C 0.50 1.04 0.37
O -0.80 0.95 0.52
C -1.62 1.25 -0.64
H 0.88 1.37 -0.59
H 1.01 1.43 1.24
H -1.14 0.90 -1.55
H -1.77 2.33 -0.67
H -2.56 0.74 -0.49

16
product, 6.2 kcal/mol relative to the reactant
C 0.92 -1.53 -0.50
C 1.03 -0.53 0.60
O 0.36 -1.01 1.73
S 0.03 -2.87 -0.24
H 1.43 -1.37 -1.44
H 2.10 -0.44 0.83
H -0.51 -0.59 1.74
H 0.22 -3.41 -1.45
C 0.50 0.82 0.13
O -0.87 0.62 -0.05
C -1.57 1.83 -0.35
H 1.00 1.13 -0.79
H 0.70 1.56 0.91
H -1.21 2.25 -1.29
H -1.43 2.55 0.45
H -2.62 1.57 -0.44

Changing bonds at start, saddle and product (Å; atoms numbered as listed): C1–C9 1.53, 2.36, 2.46; C2–C9 2.38, 1.99, 1.53